Lowest calculated barriers found (gas phase, no zero-point energy; machine-learned potential, ±0.6 kcal/mol)

From CC1CC(=O)NC1=O
1. CC1CC(O)=NC1=O; barrier 54.1 kcal/mol, energy change 16.2 kcal/mol
2. CC1CC(=O)N=C1O; barrier 54.5 kcal/mol, energy change 16.6 kcal/mol
3. CC1C=C(O)NC1=O; barrier 79.4 kcal/mol, energy change 24.8 kcal/mol
4. CC1=C(O)NC(=O)C1; barrier 81.9 kcal/mol, energy change 24.4 kcal/mol
5. CC(C=C=O)C(N)=O; barrier 85.0 kcal/mol, energy change 33.5 kcal/mol
6. CC(=C=O)CC(N)=O; barrier 86.2 kcal/mol, energy change 33.7 kcal/mol
7. C=CC(=O)NC(=C)O; barrier 88.8 kcal/mol, energy change 46.5 kcal/mol
8. CCCC(=O)N=C=O; barrier 108.7 kcal/mol, energy change 19.3 kcal/mol
9. CC(C)C(=O)N=C=O; barrier 109.5 kcal/mol, energy change 18.3 kcal/mol